Computed reactions and their energies (gas phase, no zero-point energy; products apart; machine-learned potential, ±0.5 kcal/mol)

**[N-]=[N+]=C/C=C/CO**
- OCC1C=CN=N1: ΔE -12.8 kcal/mol  (ring closure (ring of 5))
- N#N.OCC1C=C1: ΔE -9.7 kcal/mol  (loss of nitrogen)
- N=NC=C=CCO: ΔE 21.4 kcal/mol  ([1,4] hydrogen shift)